Easiest reactions found, calculated (gas phase, no zero-point energy; reactants and products apart; machine-learned potential, ±0.6 kcal/mol)

Start: C=C(C)C(C)(Br)CN
→ Br.C=C(C)C(=C)CN: barrier 40.1 kcal/mol; energy change 19.6 kcal/mol  (loss of hydrogen bromide)
→ Br.C=C(C)/C(C)=C/N: barrier 42.6 kcal/mol; energy change 12.6 kcal/mol  (loss of hydrogen bromide)
→ C=N.CC(C)=C(C)Br: barrier 50.6 kcal/mol; energy change 22.6 kcal/mol
→ C[C@H]1CNC[C@@]1(C)Br: barrier 96.7 kcal/mol; energy change -11.3 kcal/mol
Start: C/C(O)=C(\P)Br.N#C/C=N\O
→ CC(=O)C(P)(Br)C(=N)/C=N\O: barrier 31.5 kcal/mol; energy change -11.5 kcal/mol  (addition)
→ C=C(O)C(P)(Br)C(=N)/C=N\O: barrier 44.2 kcal/mol; energy change 0.2 kcal/mol  (addition)
→ C/C(OC(=N)/C=N\O)=C(\P)Br: barrier 56.8 kcal/mol; energy change -1.6 kcal/mol  (addition)
Start: CC/C(C=S)=C(/Cl)N=N
→ C/C=C(C=S)/C(Cl)=N\N: barrier 31.2 kcal/mol; energy change -3.2 kcal/mol  ([1,5] hydrogen shift)
→ C/C=C(/C=S)[C-](Cl)[NH+]=N: barrier 45.1 kcal/mol; energy change 13.2 kcal/mol  ([1,4] hydrogen shift)
→ C[C@H]1NN=C(Cl)[C@H]1C=S: barrier 72.7 kcal/mol; energy change -14.8 kcal/mol